Calculated reactions and barriers (electronic energies, gas phase; products apart; machine-learned potential, ±0.02 eV)

CC(=O)OC1=C[CH:2](C)[CH2:1]1>>CC(=O)OC(/C=[CH:2]/C)=[CH2:1]
broken C1–C2
barrier 1.51 eV, ΔE -0.33 eV

CC1CC([O:2][C:3](=O)[CH3:4])=[CH:1]1>>CC1CC(=[O:2])[CH2:1]1.O=[C:3]=[CH2:4]
broken O2–C3, C4–H5; formed C1–H5
barrier 2.69 eV, ΔE 0.92 eV

CC1C=C([O:1][C:2](=O)[CH3:3])C1>>CC1C=C([OH:1])C1.O=[C:2]=[CH2:3]
broken O1–C2, C3–H4; formed O1–H4
barrier 3.11 eV, ΔE 1.55 eV

* * *

N#CC1=C[CH:2](CCl)[CH2:1]1>>N#CC(/C=[CH:2]/CCl)=[CH2:1]
broken C1–C2
barrier 1.52 eV, ΔE -0.39 eV

N#CC1=C[CH:2](CCl)[CH2:1]1>>N#CC(/C=[CH:2]\CCl)=[CH2:1]
broken C1–C2
barrier 1.64 eV, ΔE -0.23 eV

N#CC1=C[CH:1]([CH2:2][Cl:3])C1>>N#CC1=C[C:1](=[CH2:2])C1.[ClH:3]
broken C1–H4, C2–Cl3; formed Cl3–H4
barrier 2.77 eV, ΔE 0.73 eV

Cl[CH2:3]C1CC(C#[N:2])=[CH:1]1>>Cl[C@@H:3]1[C@H]2CC(=C=[NH:2])[C@H:1]21
broken C3–H4; formed C1–C3, N2–H4
barrier 4.58 eV, ΔE 1.62 eV